Computed reactions, easiest found (gas phase, electronic energies; reactants and products apart; closed-shell steps only)

C=CC=C.COCCN=C=S
* COCCN1CC=CCC1=S, energy change -29.6 ± 0.8 kcal/mol   barrier 34.0 ± 0.8 kcal/mol
* C=CC(C)C(=S)/N=C/COC, energy change -7.6 ± 0.8 kcal/mol   barrier 44.3 ± 0.8 kcal/mol
* C=CC(C)C(=S)/N=C\COC, energy change -6.5 ± 0.8 kcal/mol   barrier 45.1 ± 0.8 kcal/mol
* C=CC1CC([S-])=NCC[O+]1C, energy change 42.5 ± 0.8 kcal/mol   barrier 49.0 ± 0.8 kcal/mol
* C=C=CCS/C=N/CCOC, energy change 13.4 ± 0.8 kcal/mol   barrier 57.7 ± 0.8 kcal/mol
* C=CC(CCN=C=S)COC, energy change -21.3 ± 0.8 kcal/mol   barrier 77.4 ± 2.1 kcal/mol
* C=C[C@@H](C)[C@H](COC)N=C=S, energy change -21.7 ± 0.8 kcal/mol   barrier 84.2 ± 0.8 kcal/mol

C[C@@H](F)[C@@H]1CO1
* CC(F)CC=O, energy change -22.9 ± 0.4 kcal/mol   barrier 61.5 ± 2.1 kcal/mol
* CC(=O)C(C)F, energy change -27.6 ± 0.4 kcal/mol   barrier 61.7 ± 2.1 kcal/mol

CC(=O)O.S=C=NCc1cccs1
* CC(=O)O[C@@H]1C=CS[C@H]1CN=C=S, energy change 2.6 ± 0.9 kcal/mol   barrier 40.9 ± 0.9 kcal/mol
* CC(=O)OC1CC=C(CN=C=S)S1, energy change 4.2 ± 0.9 kcal/mol   barrier 43.3 ± 0.9 kcal/mol
* C[C@@]1(O)O[C@@H]2C=C[C@@]1(CN=C=S)S2, energy change 26.9 ± 0.9 kcal/mol   barrier 51.0 ± 0.9 kcal/mol

CB(C)CCS.OCC(F)CS
* C.CB(CCS)SCC(F)CO, energy change -22.7 ± 0.8 kcal/mol   barrier 30.0 ± 0.8 kcal/mol

COC(F)(N=N)C(C)C
* COC(=[N+]=[N-])C(C)C.F, energy change 25.0 ± 0.6 kcal/mol   barrier 36.8 ± 0.6 kcal/mol
* C=O.CC(C)/C(F)=N/N, energy change 7.0 ± 0.6 kcal/mol   barrier 48.1 ± 0.7 kcal/mol
* COC(N=N)=C(C)C.F, energy change 17.2 ± 0.6 kcal/mol   barrier 68.3 ± 0.6 kcal/mol
* CC(C)C(=O)N=N.CF, energy change 11.1 ± 0.6 kcal/mol   barrier 76.8 ± 0.6 kcal/mol
* CC(C)=C(F)N=N.CO, energy change 22.0 ± 0.6 kcal/mol   barrier 78.4 ± 0.7 kcal/mol

BC.NC(=O)CN=C=S
* CBS/C=N/CC(N)=O, energy change -36.4 ± 0.6 kcal/mol   barrier 5.3 ± 0.6 kcal/mol